Isomers by computed energy, kcal/mol (electronic energies, gas phase; best shapes found; ±0.4 kcal/mol)

C[BH-]1OC(F)=[NH+]S1  0.0
CBOC1(F)NS1  21.7
CBO/C(F)=[NH+]\[S-]  25.6

---

C=C1COC(C)C1  0.0
C=C=COC(C)C  28.4
C#CCOC(C)C  32.0